Calculated reactions, lowest barriers found (gas phase, no zero-point energy; products apart; closed-shell steps only; from a machine-learned potential)

Start: CC1(C)OCNC1N

| product | barrier (kJ/mol) | reaction energy (kJ/mol) | kind |
|---|---|---|---|
| CC1(C)C=NCO1.N | 231 ± 2 | 39 ± 2 | loss of ammonia |
| CC(C)(C=N)OCN | 240 ± 2 | 46 ± 2 |  |
| C=NC(N)C(C)(C)O | 256 ± 2 | 24 ± 2 |  |
| CC1(C)OCN=C1N.[H][H] | 347 ± 3 | 67 ± 2 | loss of hydrogen |
| CC(C)=C(N)NCO | 351 ± 3 | 32 ± 2 |  |

Start: CC[C@@]1(C)CC[C@]1(C)N=S

| product | barrier (kJ/mol) | reaction energy (kJ/mol) | kind |
|---|---|---|---|
| C=C(CC)CC/C(C)=N\S | 81 ± 9 | -82 ± 9 |  |
| C=C(CC)CC/C(C)=N/S | 110 ± 9 | -82 ± 9 |  |

Start: COC1=C(C)C=COC1

| product | barrier (kJ/mol) | reaction energy (kJ/mol) | kind |
|---|---|---|---|
| C=C(OC)/C(C)=C\C=O | 108 ± 2 | -8 ± 2 | ring opening |
| COC1=COCC=C1C | 199 ± 2 | 2 ± 2 | [1,5] hydrogen shift |
| CC1(C)C=COCC1=O | 207 ± 9 | -87 ± 2 | [1,3] shift of a group |
| COC1=CO[C@@H]2C[C@]12C | 240 ± 2 | 54 ± 2 |  |
| CO[C@@H]1C(C)=C[C@H]2O[C@@H]12 | 324 ± 2 | 43 ± 2 |  |